Computed reactions, easiest found (electronic energies, gas phase; reactants and products apart; closed-shell steps only; machine-learned potential)

From C#CC(=O)OC.C=CC(=C)OC
  COC(=O)C1=CCC=C(OC)C1   Ea = 20.7 ± 0.5 kcal/mol   ΔE -67.6 ± 0.5 kcal/mol  ([4+2] cycloaddition)
  C=C(OC)C1C=C=C(OC)OC1   Ea = 41.5 ± 0.5 kcal/mol   ΔE 12.1 ± 0.5 kcal/mol  ([4+2] cycloaddition)
  C=C(C=C=C(O)OC)C(=C)OC   Ea = 57.4 ± 0.5 kcal/mol   ΔE -2.6 ± 0.5 kcal/mol  (addition)
  C=CC(=C)OCC=C=C(O)OC   Ea = 71.0 ± 0.5 kcal/mol   ΔE -1.0 ± 0.5 kcal/mol  (addition)

From CC/C(SNN)=C(/C)N
  CCC(=S)C(C)N.N=N   Ea = 38.9 ± 0.6 kcal/mol   ΔE 17.1 ± 0.6 kcal/mol
  C.C=C(SNN)C(C)=N   Ea = 72.1 ± 0.7 kcal/mol   ΔE 18.6 ± 0.6 kcal/mol  (loss of methane)

From C=C=C(S)OCC(N)C=S
  N/C1=C/SC/C=C(\S)OC1   Ea = 28.3 ± 0.7 kcal/mol   ΔE -23.6 ± 0.7 kcal/mol
  C=CC(=S)OCC(N)C=S   Ea = 39.1 ± 0.7 kcal/mol   ΔE -31.1 ± 0.7 kcal/mol  ([1,3] hydrogen shift)
  C=C=C=S.NC(C=S)CO   Ea = 40.9 ± 0.7 kcal/mol   ΔE 13.7 ± 0.7 kcal/mol
  C=C=C1OCC(N)[CH-][SH+]S1   Ea = 44.6 ± 2.2 kcal/mol   ΔE 30.9 ± 0.7 kcal/mol
  CC#CS.NC(C=O)C=S   Ea = 49.8 ± 0.7 kcal/mol   ΔE 4.2 ± 0.7 kcal/mol
  CC1=C(OCC(N)C=S)S1   Ea = 51.2 ± 0.7 kcal/mol   ΔE 12.2 ± 0.7 kcal/mol

From C#C.[SiH4]
  C=C[SiH3]   Ea = 51.9 ± 0.3 kcal/mol   ΔE -44.3 ± 0.2 kcal/mol  (addition)
  C#C[SiH3].[H][H]   Ea = 70.2 ± 0.2 kcal/mol   ΔE -3.9 ± 0.2 kcal/mol

From CC(O)CC[BH-]1[NH2+]S1
  CC(O)CCBNS   Ea = 44.3 ± 0.6 kcal/mol   ΔE -5.7 ± 0.6 kcal/mol
  CC(O)CCB1NS1.[H][H]   Ea = 51.3 ± 0.6 kcal/mol   ΔE 25.1 ± 0.6 kcal/mol  (loss of hydrogen)
  CC(O)CCSBN   Ea = 51.9 ± 2.2 kcal/mol   ΔE -37.1 ± 0.6 kcal/mol
  C/C=C/C[BH-]1[NH2+]S1.O   Ea = 70.9 ± 0.6 kcal/mol   ΔE 11.7 ± 0.6 kcal/mol  (loss of water)
  C=CCC[BH-]1[NH2+]S1.O   Ea = 70.9 ± 0.6 kcal/mol   ΔE 15.2 ± 0.6 kcal/mol  (loss of water)
  C.O=CCC[BH-]1[NH2+]S1   Ea = 89.2 ± 0.6 kcal/mol   ΔE 11.0 ± 0.6 kcal/mol  (loss of methane)
  CC=O.CC[BH-]1[NH2+]S1   Ea = 90.1 ± 0.6 kcal/mol   ΔE 13.9 ± 0.6 kcal/mol  (loss of acetaldehyde)

From O=C([SiH3])CCC(=O)C1CCC1
  OC1([SiH3])CCC(=C2CCC2)O1   Ea = 45.7 ± 0.8 kcal/mol   ΔE 8.0 ± 0.8 kcal/mol
  C1CCC1.O=C=CCC(=O)[SiH3]   Ea = 88.0 ± 0.8 kcal/mol   ΔE 34.5 ± 0.8 kcal/mol

From CC1CCONC1
  CC(CN)CC=O   Ea = 59.8 ± 2.1 kcal/mol   ΔE -30.7 ± 0.5 kcal/mol
  C[C-]1CCO[NH2+]C1   Ea = 79.5 ± 0.5 kcal/mol   ΔE 76.8 ± 0.5 kcal/mol  (hydrogen shift)
  C=CC(C)CNO   Ea = 80.6 ± 0.5 kcal/mol   ΔE 13.8 ± 0.5 kcal/mol
  C=C(C)CCON   Ea = 114.8 ± 0.5 kcal/mol   ΔE 16.5 ± 0.5 kcal/mol

From C#CS(C)=O.C=P
  C#C[S+](C)CP[O-]   Ea = 16.7 ± 0.5 kcal/mol   ΔE -18.3 ± 0.5 kcal/mol
  C[S+]1[C-]=CCPO1   Ea = 18.8 ± 0.5 kcal/mol   ΔE -36.4 ± 0.5 kcal/mol  ([4+2] cycloaddition)
  C=[C-][S+](C)OP=C   Ea = 22.5 ± 0.5 kcal/mol   ΔE -22.9 ± 0.5 kcal/mol  (addition)